Calculated reactions, lowest barriers found (electronic energies, gas phase; products apart; closed-shell steps only)

# FC1(F)CCON1
* F.FC1=NOCC1, Ea = 51.0 ± 0.5 kcal/mol, ΔE 11.4 ± 0.5 kcal/mol  (loss of hydrogen fluoride)
* F.FC1=CCON1, Ea = 59.4 ± 0.5 kcal/mol, ΔE 28.6 ± 0.5 kcal/mol  (loss of hydrogen fluoride)
* C=CC(F)(F)NO, Ea = 82.9 ± 0.5 kcal/mol, ΔE 10.1 ± 0.5 kcal/mol
* [O-]/[NH+]=C(/F)CCF, Ea = 94.3 ± 0.6 kcal/mol, ΔE 20.4 ± 0.5 kcal/mol
# Cc1ccc(CCC(=O)[O-])cc1
* Cc1ccc([CH-]CC(=O)O)cc1, Ea = 26.0 ± 0.5 kcal/mol, ΔE 25.3 ± 0.5 kcal/mol  ([1,4] hydrogen shift)
* Cc1ccc(C/C=C(\[O-])O)cc1, Ea = 54.6 ± 0.5 kcal/mol, ΔE 22.3 ± 0.5 kcal/mol  ([1,3] hydrogen shift)
# CCS[C@H](S)[C@H](C)OC
* CCS.COC(C)C=S, Ea = 39.9 ± 0.6 kcal/mol, ΔE 21.5 ± 0.6 kcal/mol
* CC[SH+]C([S-])C(C)OC, Ea = 42.9 ± 0.6 kcal/mol, ΔE 37.7 ± 0.6 kcal/mol  ([1,3] hydrogen shift)
* CCS[SH+][CH-]C(C)OC, Ea = 68.0 ± 2.1 kcal/mol, ΔE 41.8 ± 0.6 kcal/mol  ([1,2] shift of a group)
* CCS[C@H](SC)[C@H](C)O, Ea = 71.8 ± 0.7 kcal/mol, ΔE -11.0 ± 0.6 kcal/mol
* C=CC(S)SCC.CO, Ea = 72.2 ± 0.6 kcal/mol, ΔE 19.2 ± 0.6 kcal/mol  (loss of methanol)
* C=C.COC(C)C(S)S, Ea = 75.4 ± 0.6 kcal/mol, ΔE 25.5 ± 0.6 kcal/mol  (loss of ethylene)
# CCCC(=O)OCCl
* C=C.C=C(O)OCCl, Ea = 69.8 ± 0.6 kcal/mol, ΔE 51.5 ± 0.6 kcal/mol  (loss of ethylene)
* CC/C=C(/O)OCCl, Ea = 76.2 ± 0.6 kcal/mol, ΔE 26.2 ± 0.6 kcal/mol  ([1,3] hydrogen shift)
* CCC=C=O.OCCl, Ea = 76.2 ± 0.6 kcal/mol, ΔE 38.2 ± 0.6 kcal/mol
* CC/C=C(\O)OCCl, Ea = 79.4 ± 0.6 kcal/mol, ΔE 26.4 ± 0.6 kcal/mol  ([1,3] hydrogen shift)
* C=CC.O[C]OCCl, Ea = 92.0 ± 0.6 kcal/mol, ΔE 75.0 ± 0.6 kcal/mol  (loss of propene)
* CCC[C]O.O=CCl, Ea = 97.5 ± 0.6 kcal/mol, ΔE 75.1 ± 0.6 kcal/mol
# CSC1(CCCBr)CS1
* CS/C(=C/CCBr)CS, Ea = 47.8 ± 0.6 kcal/mol, ΔE 3.4 ± 0.6 kcal/mol
* CSCC(=S)CCCBr, Ea = 48.5 ± 0.7 kcal/mol, ΔE -1.6 ± 0.7 kcal/mol
* Br.C=CCC1(SC)CS1, Ea = 59.0 ± 0.7 kcal/mol, ΔE 21.8 ± 0.7 kcal/mol  (loss of hydrogen bromide)
* BrCC/C=C1\CS1.CS, Ea = 76.9 ± 2.1 kcal/mol, ΔE 31.9 ± 0.7 kcal/mol  (loss of methanethiol)
# CC(=O)/C=C(\[O-])CC1CO1
* CC(=O)/C=C(\[O-])CCC=O, Ea = 55.5 ± 2.0 kcal/mol, ΔE -24.4 ± 0.4 kcal/mol
* CC(=O)CC(=O)C[C-]1CO1, Ea = 57.9 ± 0.4 kcal/mol, ΔE 49.2 ± 0.4 kcal/mol  ([1,4] hydrogen shift)
* CC(=O)C/C([O-])=C/C1CO1, Ea = 66.6 ± 0.4 kcal/mol, ΔE 12.4 ± 0.4 kcal/mol  ([1,3] hydrogen shift)
* [CH2-]O[C@H]1CC(=O)[C@@H]1C(C)=O, Ea = 73.2 ± 0.6 kcal/mol, ΔE 59.3 ± 0.5 kcal/mol
* CC(=O)C1CO[CH-]CC1=O, Ea = 77.3 ± 0.4 kcal/mol, ΔE 35.6 ± 0.4 kcal/mol  ([1,4] shift of a group)
# C=CC1=NC(C)=CCO1
* C=CC(=O)/N=C(/C)C=C, Ea = 28.3 ± 0.6 kcal/mol, ΔE 2.9 ± 0.6 kcal/mol  (ring opening)
* C=CC1N=C(C)C=CO1, Ea = 51.3 ± 0.6 kcal/mol, ΔE 6.2 ± 0.6 kcal/mol  ([1,5] hydrogen shift)
* C=C[C@]12N[C@@]1(C)C=CO2, Ea = 64.1 ± 0.7 kcal/mol, ΔE 21.5 ± 0.6 kcal/mol
* CC1=NC2=CCC1CO2, Ea = 70.1 ± 0.6 kcal/mol, ΔE 54.9 ± 0.6 kcal/mol  (ring closure (ring of 6))
* C/C=C1/N=C(C)C=CO1, Ea = 79.5 ± 0.7 kcal/mol, ΔE -1.2 ± 0.6 kcal/mol  ([1,7] hydrogen shift)
* C=C=C1N=C(C)CCO1, Ea = 80.6 ± 0.6 kcal/mol, ΔE 24.3 ± 0.6 kcal/mol  ([1,5] hydrogen shift)
# C#C[SiH2][C@](C)(N)[C@@H](C)C#CC
* C#C[SiH2]C(C)=N.CC=C=CC, Ea = 55.4 ± 0.8 kcal/mol, ΔE 20.9 ± 0.8 kcal/mol
* C#C[SiH2][C@]1(C)N/C(=C/C)[C@@H]1C, Ea = 76.2 ± 0.8 kcal/mol, ΔE -6.5 ± 0.8 kcal/mol
* C#C[SiH2][C@]1(C)NC(C)=C[C@@H]1C, Ea = 80.5 ± 0.8 kcal/mol, ΔE -27.6 ± 0.8 kcal/mol
* C#C[SiH2]C(C)=N.CC#CCC, Ea = 97.1 ± 0.8 kcal/mol, ΔE 18.9 ± 0.8 kcal/mol